Easiest reactions found, calculated (gas phase, no zero-point energy; reactants and products apart; closed-shell steps only; from a machine-learned potential, ±3 kJ/mol)

reaction, reaction energy, barrier (kJ/mol)
C/C=C(\CCl)C(N)(OC)ON>>C/C=C(\CCl)C(=N)ON.CO,43,192
C/C=C(\CCl)C(N)(OC)ON>>C/C=C(\CCl)C(=N)OC.NO,36,226
CC=C=CC=S.CNCNC=O>>C/C=C\C=C/SC(=O)NCNC,-167,126
CC=C=CC=S.CNCNC=O>>C/C=C1/C=CSOC1NCNC,-54,178